O=C(Cl)COC(F)(F)F with 6 partners: lowest computed barriers found (electronic energies, gas phase; reactants and products apart; from a machine-learned potential, ±0.8 kcal/mol)

phosphine: O=C(COC(F)(F)F)[PH3]Cl, barrier 22.9 kcal/mol, ΔE 13.6 kcal/mol
dimethylamine: CN(C)C(=O)COC(F)(F)F.Cl, barrier -1.5 kcal/mol, ΔE -16.2 kcal/mol
pyrrole: FC(F)(F)OC[C@@]1(Cl)O[C@@H]2C=C[C@H]1N2, barrier 26.4 kcal/mol, ΔE 17.0 kcal/mol
methanol: COC(=O)COC(F)(F)F.Cl, barrier 19.3 kcal/mol, ΔE -14.1 kcal/mol
hydroxylamine: Cl.O=C(COC(F)(F)F)NO, barrier 5.3 kcal/mol, ΔE -13.3 kcal/mol
phosphaethene: O=C(COC(F)(F)F)CPCl, barrier 25.4 kcal/mol, ΔE -40.5 kcal/mol